[R]CC(=O)OC(C)=O with hydrogen bromide: computed barriers against R (electronic energies, gas phase; reactants and products apart; lowest routes found; from a machine-learned potential, ±4 kJ/mol)

R = mercapto: Br.CC(=O)OC(=O)CS → CC(=O)O.O=C(Br)CS

| R | barrier (kJ/mol) | reaction energy (kJ/mol) |
|---|---|---|
| mercapto | 37 | -13 |
| 2-furyl | 47 | -10 |
| carboxymethyl | 93 | -15 |
| methoxycarbonyl | 102 | -15 |
| oxiranyl | 115 | -16 |